Easiest reactions found, calculated (gas phase, no zero-point energy; reactants and products apart; closed-shell steps only; ±0.7 kcal/mol)

reaction, reaction energy, barrier (kcal/mol)
C=C/N=C/C=O.CNOC#CO -> CNOC(=C=O)C(C)/N=C/C=O | -60 | 11
C=C/N=C/C=O.CNOC#CO -> C=CNC(C=O)N(C)OC#CO | -17 | 39
CCC1(Br)NSCS1 -> Br.CCC1=NSCS1 | 3 | 12
CCC1(Br)NSCS1 -> CCC(N)(Br)SC=S | -1 | 66
C#CC(CO)C(=O)NN=C -> C=C=CC(=O)NN=C.C=O | 17 | 47
C#CC(CO)C(=O)NN=C -> C#CC(CO)/C(O)=N\N=C | 9 | 49
C#CC(CO)C(=O)NN=C -> C#CC(CO)C(=N)O.C#N | -5 | 51
C#CC(CO)C(=O)NN=C -> C=NNC(=O)C1COC1=C | -8 | 81